Lowest calculated barriers found (gas phase, no zero-point energy; products apart; machine-learned potential)

Reactions of CCC(Br)CN(C)O

| product | barrier (eV) | reaction energy (eV) | kind |
|---|---|---|---|
| Br.C/C=C\CN(C)O | 2.38 ± 0.03 | 0.99 ± 0.03 | loss of hydrogen bromide |
| C=NCC(Br)CC.O | 2.57 ± 0.02 | -0.89 ± 0.02 | loss of water |
| CCC(Br)/C=N/C.O | 2.64 ± 0.02 | -1.03 ± 0.02 | loss of water |
| CC(Br)CCN(C)O | 2.78 ± 0.02 | -0.02 ± 0.02 |  |
| CCC(Br)CNCO | 3.70 ± 0.02 | -1.40 ± 0.02 |  |
| CCC(C)Br.CN=O | 4.64 ± 0.02 | 0.92 ± 0.02 |  |

Reactions of CC[C@]1(OC)[C@@H]2[C@@H](O)N21

| product | barrier (eV) | reaction energy (eV) | kind |
|---|---|---|---|
| CC/C(=C\N=C\O)OC | 1.27 ± 0.03 | -1.67 ± 0.03 |  |
| CC/C(=N/C=C/O)OC | 1.35 ± 0.03 | -1.45 ± 0.03 |  |
| CCC1(OC)C=[N+]1[CH-]O | 2.00 ± 0.03 | 1.29 ± 0.03 | ring opening |

Reactions of C[C@]1(O)N=C[C@@H]2C[C@@H]21

| product | barrier (eV) | reaction energy (eV) | kind |
|---|---|---|---|
| CC(=O)[C@H]1C[C@H]1C=N | 2.09 ± 0.02 | 0.12 ± 0.02 |  |
| CC1CC=CN=C1O | 2.72 ± 0.02 | -0.80 ± 0.02 |  |
| CC(=O)/N=C\C1CC1 | 3.38 ± 0.03 | 0.10 ± 0.02 |  |
| CC1(O)C=CC=CN1 | 3.57 ± 0.02 | -0.59 ± 0.02 |  |
| CC1=NC=C2CC21.O | 3.99 ± 0.02 | 2.05 ± 0.02 | loss of water |

Reactions of C/C(SN)=C1/OC1Br

| product | barrier (eV) | reaction energy (eV) | kind |
|---|---|---|---|
| CC(=[S+]/N)/C([O-])=C\Br | 1.08 ± 0.09 | 0.03 ± 0.02 | ring opening |